Reactions found by calculation (electronic energies, gas phase; products apart; from a machine-learned potential, ±1.9 kJ/mol)

CO[C:1](O[SH:3])=[O:2] → CO[C:1]1([OH:2])O[S:3]1 (rearrangement): broken S3–H4; formed C1–S3, O2–H4; activation energy 153 kJ/mol   energy change 117 kJ/mol

C[O:1][C:2](=O)[O:3][SH:4] → C[O:1][SH:4].O=[C:2]=[O:3] (loss of carbon dioxide): broken O1–C2, O3–S4; formed O1–S4; activation energy 224 kJ/mol   energy change -25 kJ/mol

---

NC([SiH3])C([OH:1])=[S:2] → NC([SiH3])C(=[O:1])[SH:2] ([1,3] hydrogen shift): broken O1–H3; formed S2–H3; activation energy 131 kJ/mol   energy change -4 kJ/mol

N[CH:1]([SiH3:2])[C:3](=S)[OH:4] → N[CH:1]=[C:3]=S.[SiH3:2][OH:4] (fragmentation): broken C1–Si2, C3–O4; formed Si2–O4; activation energy 176 kJ/mol   energy change 57 kJ/mol

N[CH:1]([SiH3])C(O)=[S:2] → N/[C:1]([SiH3])=C(\O)[SH:2] ([1,3] hydrogen shift): broken C1–H3; formed S2–H3; activation energy 223 kJ/mol   energy change 44 kJ/mol

NC([SiH3:1])[C:2](O)=[S:3] → N[C@H]1[SiH2:1][S:3][C@@H:2]1O (rearrangement): broken Si1–H4; formed Si1–S3, C2–H4; activation energy 247 kJ/mol   energy change -39 kJ/mol

---

N#CC1=C=[N:1][CH2:2]C=C=N1 → N#C[C-](C#[N:1])[N+]#CC=[CH2:2] (ring opening): broken N1–C2; activation energy 14 kJ/mol   energy change -112 kJ/mol

N#CC1=[C:1]=NCC=[C:2]=N1 → N#CC1=N[C:2]2=CCN=[C:1]12 (ring closure (ring of 4)): formed C1–C2; activation energy 83 kJ/mol   energy change -53 kJ/mol

N#CC1=C=N[CH2:1][CH:2]=C=N1 → N#CC(=C=[N+]=[CH2:1])[N-]C#[CH:2] (ring opening): broken C1–C2; activation energy 160 kJ/mol   energy change 67 kJ/mol